[1,5] hydrogen shift, calculated barrier (gas phase, no zero-point energy; closed-shell steps only)

barrier in kcal/mol
C=N/C(O)=C(/C)C(C)CC>>CC/C(C)=C(C)\C(O)=N/C  31.9 ± 0.7
CCO/C(S)=C(\C)C#N>>CCOC(=S)C(C)=C=N  33.1 ± 0.6
NC1C=CC=CC1>>NC1=CC=CCC1  40.5 ± 0.5
N#C/N=C1/OCOP1>>N=C=NC1=POCO1  46.8 ± 0.6
C=C=C(C=C)CO>>C#C/C(=C\C)CO  49.1 ± 0.3
O=CC1=CCCS1(=O)=O>>O=CC1=S(=O)(O)CC=C1  56.0 ± 0.7
CC1CC2=C(C2)C1=S>>CC1CC2=CC2=C1S  57.6 ± 0.6
O=S1(=O)CCC=C1B(O)O>>O=S1(O)=C(B(O)O)C=CC1  58.5 ± 0.7
O=S1(=O)CCC=C1c1ccccc1>>O=S1(O)=C(c2ccccc2)C=CC1  62.3 ± 0.9
Cc1ccc(C2=CCCS2(=O)=O)cc1>>Cc1ccc(C2=S(=O)(O)CC=C2)cc1  62.5 ± 1.0
NC1=CCCS1(=O)=O>>NC1=S(=O)(O)CC=C1  66.7 ± 0.6
CC#CC1=CCCS1(=O)=O>>C=C=C=C1CCCS1(=O)=O  77.1 ± 0.7